Easiest reactions found, calculated (gas phase, electronic energies; products apart; machine-learned potential)

product, barrier, reaction energy (kcal/mol)

COP(=O)(O)O
C[OH+]P(=O)([O-])O	43.1 ± 0.4	29.9 ± 0.4  ([1,3] hydrogen shift)
COP(=O)([O-])[OH2+]	45.0 ± 0.4	32.5 ± 0.4  ([1,3] hydrogen shift)
OP1(O)(O)CO1	66.8 ± 0.4	45.6 ± 0.4
C=O.O=[PH](O)O	96.3 ± 0.4	43.8 ± 0.4  (loss of formaldehyde)
O=P(O)(O)OCC(F)(F)F
O=P([O-])(O)[OH+]CC(F)(F)F	44.0 ± 0.7	31.5 ± 0.7  ([1,3] hydrogen shift)
O=P([O-])([OH2+])OCC(F)(F)F	44.6 ± 0.7	31.5 ± 0.7  ([1,3] hydrogen shift)
OP1(O)(O)OC1C(F)(F)F	55.9 ± 0.7	44.5 ± 0.7
F.O=P1(O)OCC(F)(F)O1	70.8 ± 0.7	10.8 ± 0.7  (loss of hydrogen fluoride)
F.O=P(O)(O)OC=C(F)F	75.0 ± 0.7	34.3 ± 0.7  (loss of hydrogen fluoride)
O=P(O)(O)OC(F)(F)CF	83.3 ± 0.7	5.4 ± 0.7
CC(=O)COP(=O)(O)O
C/C(O)=C/OP(=O)(O)O	38.5 ± 0.7	9.7 ± 0.6
C=C(O)COP(=O)(O)O	39.8 ± 0.7	11.9 ± 0.6
C.O=C1COP(=O)(O)O1	76.5 ± 0.6	8.9 ± 0.6  (loss of methane)
CN(C)COP(=O)(O)O
CN(C)COP(=O)([O-])[OH2+]	44.5 ± 0.6	32.2 ± 0.6  ([1,3] hydrogen shift)
CN(C)C[OH+]P(=O)([O-])O	45.4 ± 0.6	29.9 ± 0.6  ([1,3] hydrogen shift)
CN1COP(O)(O)(O)C1	64.6 ± 0.7	27.2 ± 0.6
CN(C)C=O.O=[PH](O)O	71.5 ± 0.7	22.6 ± 0.6
C=NC.COP(=O)(O)O	81.4 ± 0.6	21.5 ± 0.6
COCOP(=O)(O)O
COCOP(=O)([O-])[OH2+]	46.0 ± 0.6	32.8 ± 0.6  ([1,3] hydrogen shift)
COC[OH+]P(=O)([O-])O	46.6 ± 0.6	32.4 ± 0.6  ([1,3] hydrogen shift)
C=O.COP(=O)(O)O	80.8 ± 0.6	15.0 ± 0.6  (loss of formaldehyde)
COC=O.O=[PH](O)O	83.2 ± 0.6	21.4 ± 0.6
C.O=COP(=O)(O)O	88.3 ± 2.1	-10.2 ± 0.6  (loss of methane)
O=P(O)(O)OCc1ccccc1
O=P([O-])([OH2+])OCc1ccccc1	45.1 ± 0.8	29.9 ± 0.8  ([1,3] hydrogen shift)
O=P1(O)OCC2(C=CC=CC2)O1	59.3 ± 0.9	25.8 ± 0.8
O=P1(O)OCC2C=CC=CC2O1	71.5 ± 0.9	26.8 ± 0.8
O=P(O)(O)OCc1ccncc1
O=P([O-])(O)[OH+]Cc1ccncc1	43.2 ± 0.8	30.1 ± 0.8  ([1,3] hydrogen shift)
C=C1C=CN=CC1OP(=O)(O)O	53.6 ± 0.8	29.9 ± 0.8  ([3,3] sigmatropic shift)
O=P1(O)OCC2C=CN=CC2O1	80.3 ± 0.9	26.0 ± 0.8
O=P(O)(O)OCBr
O=P([O-])([OH2+])OCBr	44.8 ± 0.5	29.9 ± 0.5  ([1,3] hydrogen shift)
O=P([O-])(O)[OH+]CBr	47.6 ± 0.5	31.9 ± 0.5  ([1,3] hydrogen shift)
C=O.O=P(O)(O)Br	59.6 ± 0.5	25.0 ± 0.5  (loss of formaldehyde)
O=CBr.O=[PH](O)O	89.6 ± 0.5	32.4 ± 0.5
N#CCOP(=O)(O)O
N#CC[OH+]P(=O)([O-])O	44.3 ± 0.6	31.8 ± 0.6  ([1,3] hydrogen shift)
O=P(O)(O)OC1=NC1	65.9 ± 0.6	35.1 ± 0.6
C=C=NOP(=O)(O)O	74.0 ± 0.6	58.3 ± 0.6  ([3,3] sigmatropic shift)
C=C(C)COP(=O)(O)O
CC1(C)COP(=O)(O)O1	45.4 ± 0.7	-10.3 ± 0.6
CC1=CP(O)(O)(O)OC1	58.6 ± 0.6	21.8 ± 0.7
C=C1COP(O)(O)(O)C1	62.6 ± 0.6	25.2 ± 0.7
CC1COP(=O)(O)OC1	64.6 ± 0.6	-7.4 ± 0.6
C=C(C)C=O.O=[PH](O)O	95.3 ± 0.7	34.5 ± 0.6
C=C1CO[PH](O)(O)OC1	97.8 ± 0.8	46.4 ± 0.6
CC(=O)CCOP(=O)(O)O
CC(=O)CCOP(=O)([O-])[OH2+]	50.2 ± 0.7	28.9 ± 0.7  ([1,3] hydrogen shift)
C=CC(C)=O.O=P(O)(O)O	58.9 ± 0.7	17.5 ± 0.7
C/C(O)=C\COP(=O)(O)O	71.2 ± 0.7	14.8 ± 0.7  ([1,3] hydrogen shift)
CC(=O)CC1OP1(O)(O)O	75.3 ± 0.7	46.8 ± 0.7
CSCOP(=O)(O)O
CSC[OH+]P(=O)([O-])O	46.1 ± 0.6	26.1 ± 0.6  ([1,3] hydrogen shift)
OP1(O)(O)CSCO1	63.1 ± 0.6	23.5 ± 0.6
C=S.COP(=O)(O)O	86.5 ± 0.6	26.3 ± 0.6